[1,2] hydrogen shift: 10 computed examples (gas phase, no zero-point energy; closed-shell steps only; machine-learned potential)

barrier, reaction energy in kJ/mol
C/N=C\C1=C(N)NN1>>C/N=C\[C-]1[NH+]=NC1N  194 ± 2  +66 ± 2
N#CC[C]O>>N#C/C=C\O  115 ± 1  -204 ± 1
FC#CCCBr>>F[C]/C=C\CBr  309 ± 2  +96 ± 2
ClC1=C(Br)OC1>>ClC1[CH-][O+]=C1Br  281 ± 2  +184 ± 9
CN/C(C)=N/O>>CN/C(C)=[NH+]/[O-]  234 ± 2  +66 ± 2
N#C[BH-]=C=[NH2+]>>N#C/B=C/N  82 ± 2  +59 ± 2
C=C=C(NC#CO)OCCC>>C=C=C(N[C]C=O)OCCC  225 ± 3  -17 ± 3
O[C]CF>>O/C=C\F  99 ± 1  -173 ± 1
NC[C]O>>N/C=C\O  101 ± 1  -179 ± 1
CC(=O)NC[C]O>>CC(=O)N/C=C\O  89 ± 2  -203 ± 2